Calculated reactions, lowest barriers found (gas phase, no zero-point energy; reactants and products apart; closed-shell steps only; from a machine-learned potential, ±0.7 kcal/mol)

# N=C1C=CN1.O=C1CC2CN12

| product | barrier (kcal/mol) | reaction energy (kcal/mol) |
|---|---|---|
| O=C(CC1CN1)/N=C1\C=CN1 | 46 | -28 |
| N=C1NC[C@H]1OC1=C[C@H]2CN12 | 49 | +4 |
| N=C1N=C[C@H]1O[C@H]1C[C@H]2CN21 | 52 | -4 |

* * *

# ON=C1CC([SiH3])C1

| product | barrier (kcal/mol) | reaction energy (kcal/mol) |
|---|---|---|
| C=C=NO.C=C[SiH3] | 60 | +37 |
| ONC1=CC([SiH3])C1 | 85 | +14 |

* * *

# C=C=C(F)CC.C=C=CS

| product | barrier (kcal/mol) | reaction energy (kcal/mol) |
|---|---|---|
| C=CC(F)(CC)C(=C)C=S | 22 | -53 |
| C#CC(F)(CC)C/C=C\S | 31 | -39 |